Calculated reactions, lowest barriers found (gas phase, no zero-point energy; products in contact; ±3 kJ/mol)

{"reactant": "C[C@@](N)(Br)[C@H]1CCN1", "reactions_kj_mol": [{"product": "CC(=[NH2+])C1CCN1.[Br-]", "barrier": 69, "reaction_energy": 45, "type": "dissociation"}]}